Calculated relative energies of isomers, kcal/mol (gas phase, no zero-point energy; best shapes found; machine-learned potential, ±0.6 kcal/mol)

isomer,energy
C[C@@H]1CO[C@H](C)[C@@H]1N,0
CC1CNCCCO1,8
C=CCOC(C)CN,20